Calculated barriers for different R in [R]CC(=O)OC(C)C (loss of propene) (gas phase, electronic energies; products apart; lowest routes found)

R = acetoxy: CC(=O)OCC(=O)OC(C)C → C=CC.CC(=O)OCC(=O)O

| R | barrier (kcal/mol) | reaction energy (kcal/mol) |
|---|---|---|
| dihydroxyboryl | 53.6 ± 0.7 | +21.4 ± 0.7 |
| H | 50.9 ± 0.3 | +18.8 ± 0.3 |
| 2-hydroxyethyl | 52.1 ± 0.4 | +18.3 ± 0.4 |
| difluoromethyl | 51.0 ± 0.7 | +19.7 ± 0.7 |
| 2-furyl | 51.8 ± 0.5 | +19.2 ± 0.5 |
| ethynyl | 51.1 ± 0.4 | +19.3 ± 0.4 |
| dimethylamino | 51.9 ± 0.7 | +17.7 ± 0.7 |
| methoxy | 53.2 ± 0.4 | +19.2 ± 0.4 |
| cyano | 49.9 ± 0.6 | +20.2 ± 0.6 |
| 4-chlorophenyl | 51.4 ± 1.0 | +19.8 ± 1.0 |
| dimethylphosphino | 51.5 ± 0.7 | +19.3 ± 0.7 |
| allyl | 52.2 ± 0.4 | +19.0 ± 0.4 |
| 2-thienyl | 51.5 ± 0.8 | +19.9 ± 0.8 |
| acetoxy | 51.1 ± 0.4 | +19.6 ± 0.5 |
| fluoromethyl | 51.7 ± 0.6 | +19.3 ± 0.6 |
| bromo | 51.1 ± 0.6 | +20.1 ± 0.6 |
| fluoro | 50.9 ± 0.6 | +19.5 ± 0.6 |